Easiest reactions found, calculated (gas phase, no zero-point energy; reactants and products apart; closed-shell steps only; from a machine-learned potential)

{"reactant": "C=C(C#CO)CCCl", "reactions_kcal_mol": [{"product": "C=C(C=C=O)CCCl", "barrier": 56.9, "reaction_energy": -30.6, "error": 0.6}, {"product": "CC(=C=C=O)CCCl", "barrier": 61.0, "reaction_energy": -18.9, "error": 0.6, "type": "[1,5] hydrogen shift"}, {"product": "C=CC(=C)C#CO.Cl", "barrier": 61.8, "reaction_energy": 16.2, "error": 0.6, "type": "loss of hydrogen chloride"}, {"product": "C=C1/C(=C\\O)C1CCl", "barrier": 75.2, "reaction_energy": 3.9, "error": 2.1}]}
{"reactant": "CCC[C@]1(C)N=C[C@H]1SC", "reactions_kcal_mol": [{"product": "CCC/C(C)=N/C=C/SC", "barrier": 30.2, "reaction_energy": -7.8, "error": 0.7, "type": "ring opening"}, {"product": "CCC/C(C)=N\\C=C/SC", "barrier": 38.2, "reaction_energy": -7.8, "error": 0.7, "type": "ring opening"}, {"product": "C#N.CCC/C(C)=C/SC", "barrier": 53.8, "reaction_energy": 0.4, "error": 2.1, "type": "retro-[2+2] cycloaddition"}]}
{"reactant": "C=C/C(C)=C(/N)CF", "reactions_kcal_mol": [{"product": "CC1=CCC1(N)CF", "barrier": 36.9, "reaction_energy": 9.3, "error": 0.6, "type": "ring closure (ring of 4)"}, {"product": "C/C=C(C)\\C(N)=C/F", "barrier": 40.7, "reaction_energy": 4.0, "error": 0.6, "type": "[1,5] hydrogen shift"}, {"product": "C=C(N)/C(C)=C\\CF", "barrier": 57.2, "reaction_energy": 1.9, "error": 0.6, "type": "[1,5] shift of a group"}, {"product": "CC1=CCCC1(N)F", "barrier": 61.9, "reaction_energy": -23.0, "error": 0.8}]}
{"reactant": "C/C=[B-](\\C)C#[O+].CC1=C(C=S)C1", "reactions_kcal_mol": [{"product": "CB1C(=O)[C@]2(C)C[C@]2(C=S)[C@@H]1C", "barrier": 26.4, "reaction_energy": -62.7, "error": 2.2, "type": "[3+2] cycloaddition"}, {"product": "C/C=[B-](/C#[O+])CC1(C)C/C1=C/S", "barrier": 41.6, "reaction_energy": -34.1, "error": 0.9, "type": "addition"}, {"product": "C/C=[B-](C)/C=[O+]/C1(C)C=C1C=S", "barrier": 48.6, "reaction_energy": 17.1, "error": 0.9, "type": "addition"}]}
{"reactant": "C[C@]1(N)C[C@@H]1C(=C=O)C#N", "reactions_kcal_mol": [{"product": "CC(=[NH2+])CC1C([O-])=C1C#N", "barrier": 39.6, "reaction_energy": 31.2, "error": 0.7}, {"product": "CC(=N)CCC(=C=O)C#N", "barrier": 48.3, "reaction_energy": -14.1, "error": 0.8}]}
{"reactant": "C[C@H]1NC[C@H]1[C@H](C)O", "reactions_kcal_mol": [{"product": "C=C[C@@H]1CN[C@@H]1C.O", "barrier": 69.7, "reaction_energy": 15.7, "error": 0.6, "type": "loss of water"}, {"product": "C[C@H]1CN[C@H](C)[C@@H]1O", "barrier": 90.4, "reaction_energy": -18.2, "error": 0.6}, {"product": "CC1CCN1.CC=O", "barrier": 92.8, "reaction_energy": 15.6, "error": 0.6, "type": "loss of acetaldehyde"}]}